Computed reactant, transition state and product (electronic energies, gas phase; ±0.8 kcal/mol)

COB(S)[C@@](N)(CBr)[C@H](C)N → COB(S)C[C@@](N)(Br)[C@H](C)N

Start (Å)
C 1.1 0.7 3.0
O 1.0 0.0 1.8
B -0.2 -0.1 1.0
S -1.8 0.7 1.5
C -0.1 -0.8 -0.4
N 1.2 -1.6 -0.4
C -1.2 -1.8 -0.5
Br -1.2 -2.8 -2.2
C -0.1 0.2 -1.5
C 0.9 1.4 -1.3
N -1.4 0.7 -1.7
H 0.5 0.2 3.8
H 0.8 1.8 2.9
H 2.1 0.7 3.3
H -1.4 1.0 2.8
H 1.9 -1.1 0.0
H 1.4 -1.9 -1.3
H -2.2 -1.3 -0.5
H -1.2 -2.6 0.3
H 0.3 -0.3 -2.4
H 0.9 2.0 -2.2
H 1.8 1.0 -1.0
H 0.5 2.0 -0.5
H -1.4 1.6 -2.3
H -2.0 0.1 -2.3

Saddle point (Å), 37.4 kcal/mol above the start
C 0.5 -0.2 3.4
O 0.5 -0.7 2.0
B -0.4 -0.2 1.1
S -1.5 1.2 1.3
C 0.3 -0.6 -0.7
N 1.6 -1.1 -0.6
C -0.7 -1.5 -0.2
Br -0.9 -3.0 -2.4
C -0.0 0.5 -1.7
C 0.7 1.8 -1.4
N -1.5 0.7 -1.7
H -0.4 -0.4 3.9
H 0.8 0.8 3.4
H 1.3 -0.8 3.9
H -1.3 1.4 2.6
H 2.2 -0.5 -1.1
H 1.6 -2.1 -0.8
H -1.8 -1.2 -0.4
H -0.5 -2.4 0.3
H 0.3 0.0 -2.6
H 0.6 2.4 -2.3
H 1.8 1.6 -1.3
H 0.4 2.3 -0.5
H -1.6 1.6 -2.2
H -1.9 -0.0 -2.2

Product (Å), -7.5 kcal/mol from the start
C 1.0 0.1 3.2
O 0.6 -0.5 2.0
B -0.6 -0.2 1.4
S -1.9 0.9 2.0
C 0.1 -1.0 -1.1
N 1.4 -1.2 -0.7
C -0.9 -1.1 0.1
Br -0.6 -2.5 -2.4
C -0.0 0.3 -1.9
C 0.5 1.5 -1.1
N -1.4 0.6 -2.4
H 0.3 -0.1 4.0
H 1.1 1.2 3.1
H 1.9 -0.3 3.5
H -1.3 1.3 3.1
H 2.0 -1.3 -1.5
H 1.5 -2.0 -0.1
H -1.9 -0.8 -0.3
H -1.0 -2.1 0.4
H 0.7 0.2 -2.8
H 0.5 2.4 -1.8
H 1.4 1.3 -0.7
H -0.3 1.8 -0.3
H -1.4 1.5 -2.8
H -1.7 -0.1 -3.0

Bond lengths, start to saddle to product (Å; atoms in order): B3–C5 1.60, 1.94, 2.65; C7–Br8 1.97, 2.65, 2.89; B3–C7 2.53, 1.92, 1.58; C5–Br8 2.91, 3.16, 2.11


O=C1SC[C@H]2C[C@]1(/N=C\F)S2 → F[C@@H]1N=C2S[C@H]3CS[C@@]2(C3)O1

Start (Å)
O 1.0 -0.2 2.5
C 0.9 -0.1 1.3
S 2.2 -0.8 0.3
C 1.7 -0.4 -1.5
C 0.4 0.3 -1.6
C -0.7 -0.3 -0.7
C -0.3 0.6 0.5
N -1.2 1.1 1.4
C -1.9 0.3 2.1
F -1.9 -1.0 1.9
S 0.4 1.9 -0.6
H 2.5 0.1 -1.9
H 1.6 -1.4 -2.0
H 0.2 0.5 -2.6
H -0.7 -1.3 -0.5
H -1.7 0.1 -1.0
H -2.7 0.6 2.8

Saddle point (Å), 50.6 kcal/mol above the start
O 0.1 -0.5 2.2
C 0.5 -0.1 1.0
S 2.0 -0.7 0.4
C 1.8 -0.2 -1.4
C 0.4 0.2 -1.7
C -0.7 -0.5 -0.9
C -0.5 0.8 0.4
N -1.4 1.2 1.4
C -1.3 0.2 2.4
F -2.2 -0.8 2.3
S 0.0 1.9 -0.9
H 2.5 0.5 -1.6
H 2.0 -1.1 -1.9
H 0.2 0.3 -2.8
H -0.5 -1.6 -0.7
H -1.7 -0.3 -1.2
H -1.3 0.6 3.4

Product (Å), -13.2 kcal/mol from the start
O -0.6 -0.8 1.7
C -0.1 -0.3 0.5
S 1.8 -0.4 0.6
C 1.8 -0.1 -1.2
C 0.4 0.1 -1.7
C -0.4 -0.9 -0.8
C -0.5 1.1 0.5
N -1.1 1.5 1.5
C -1.2 0.3 2.4
F -2.5 0.1 2.6
S -0.2 1.8 -1.1
H 2.5 0.8 -1.5
H 2.3 -1.0 -1.7
H 0.2 0.1 -2.7
H -0.1 -1.9 -1.0
H -1.5 -0.8 -1.0
H -0.7 0.5 3.3

Changing bonds at start, saddle and product (Å; atoms numbered as listed): C6–C7 1.54, 1.92, 2.38; O1–C9 2.97, 1.54, 1.42; C2–C6 2.52, 2.27, 1.52